Isomers by computed energy, kcal/mol (gas phase, no zero-point energy; best shapes found; machine-learned potential, ±0.6 kcal/mol)

isomer,energy
C1CC2OCCN2C1,0.0
OCCN1C=CCC1,9.1
OCC[N+]1=CCC[CH-]1,39.3
[O-]CC[N+]1=CCCC1,49.2